Retro-[4+2] cycloaddition, calculated barrier and reaction energy (gas phase, electronic energies; products apart; from a machine-learned potential, ±3 kJ/mol)

(barrier, reaction energy; kJ/mol)
CCC1C=C=C(OC)SN1 | C#CC(=S)OC.CCC=N | 147 | 14
COC1=C=C(Br)COC1 | C=C(C#CBr)OC.C=O | 177 | 70
CNC1=NCCCO1 | C=C.C=NC(=O)NC | 204 | 93
OC1CC=C=C(Br)C1 | C=CC#CBr.C=CO | 206 | 93
O=C[C@@]12[BH2-][N+]1=C[C@H]([SiH3])CO2 | C=O.O=CC1=[N+](/C=C/[SiH3])[BH2-]1 | 211 | 167
CC1(Cl)CCOC(O)=N1 | C/C(Cl)=N/C(=O)O.C=C | 217 | 96